Isomers by computed energy, kcal/mol (electronic energies, gas phase; best shapes found; from a machine-learned potential, ±0.7 kcal/mol)

C[C@@]1(F)CC[C@]1(F)C(N)=O < CC1(F)CCOC(N)=C1F < C[C@@]1(F)CC[C@]1(F)C(=N)O < C=C(F)CC/C(F)=C(\N)O
0.0, 13.0, 13.1, 27.6

C=C1O[C@@H](N)[C@H](C)[C@@]1(C)O < CC(=O)C(C)(O)/C(C)=C/N < C=C(O)C(C)(O)/C(C)=C/N < CC(=O)[C@@]1(C)O[C@]1(C)CN
0.0, 0.2, 13.5, 14.1

C=C(F)C(=N)C(CC)C(=O)O < C=C(F)C1=C(CC)C(O)ON1 < C/C=C1/C(=C(\C)F)NOC1O < C=C(F)/C(=[NH+]/[O-])C(C=O)CC < C=C1/C(=C(/F)CC)NOC1O
0.0, 53.3, 55.6, 57.5, 58.1

O=C/C(=C\Cl)CO < O=C/C(=C/Cl)CO < ClCC1=COCO1 < O=CC1(CCl)CO1 < O=CC1(Cl)COC1
0.0, 0.8, 7.6, 12.8, 14.7

CP1CC[C@@H]([C@](C)(O)S)C1 < C[C@@H]1[C@@H]([C@](C)(O)S)CP1C < C=CP(C)CCC(C)(O)S
0.0, 14.1, 18.5

NC(=S)C/C(S)=C(/O)S < N=C(S)C/C(S)=C(/O)S < [NH2+]=C(S)C/C(S)=C(/O)[S-] < [NH2+]=C(S)C/C([S-])=C(/O)S
0.0, 10.7, 16.3, 22.6